Loss of formic acid, calculated barrier (gas phase, no zero-point energy; relative to separate molecules; closed-shell steps only; machine-learned potential)

(barrier; kJ/mol)
O=COC(O)(O)/C(Br)=N\F | O=C(O)/C(Br)=N\F.O=CO | 56 ± 3
COCCC(=O)O.P | C=COC.O=CO.P | 363 ± 9
CNC.O=C(O)CS | C=S.CNC.O=CO | 235 ± 2
CCOC(Cl)(OCO)[SiH2]C | CCOC(Cl)[SiH2]C.O=CO | 328 ± 3
Cl.NCC(=O)O | C=N.Cl.O=CO | 210 ± 2